Calculated reaction path (gas phase, no zero-point energy; machine-learned potential, ±0.6 kcal/mol)

NC1=NC(=O)CC1=O → N=C1NC(=O)CC1=O ([1,3] hydrogen shift)

Reactant (Å):
N 1.271 -1.605 -0.633
C 0.409 -0.606 -0.469
N -0.373 -0.103 -1.371
C -1.118 0.939 -0.768
O -1.934 1.600 -1.353
C -0.749 1.107 0.706
C 0.294 0.045 0.891
O 0.936 -0.280 1.857
H 1.821 -1.900 0.153
H 1.367 -2.054 -1.524
H -1.613 0.946 1.349
H -0.355 2.102 0.903

Transition state (Å), 54 kcal/mol above it:
N 1.534 -1.494 -0.690
C 0.704 -0.632 -0.194
N -0.265 -0.450 -1.099
C -1.226 0.463 -0.678
O -2.202 0.814 -1.285
C -0.819 0.951 0.720
C 0.469 0.214 1.033
O 1.164 0.264 2.010
H 2.362 -1.812 -0.210
H 0.572 -1.358 -1.672
H -1.594 0.720 1.450
H -0.669 2.029 0.723

Product (Å), at -1 kcal/mol:
N 1.771 -1.537 -0.467
C 0.810 -0.743 -0.259
N -0.230 -0.496 -1.139
C -1.174 0.414 -0.697
O -2.145 0.755 -1.319
C -0.749 0.881 0.684
C 0.531 0.126 0.956
O 1.236 0.164 1.927
H 2.386 -1.521 0.346
H -0.305 -0.943 -2.039
H -1.514 0.648 1.422
H -0.586 1.958 0.694

Changing bonds at start, saddle and product (Å; atoms numbered as listed): N1–H10 1.00, 1.38, 2.67; N3–H10 2.62, 1.36, 1.01